Easiest reactions found, calculated (electronic energies, gas phase; products apart; machine-learned potential, ±0.8 kcal/mol)

**COC(=N)C1(Cl)NCNCO1**
  COC(=N)C1=NCNCO1.Cl   Ea = 14.6 kcal/mol, ΔE 14.3 kcal/mol
  COC(=N)/C(Cl)=N\CNCO   Ea = 75.2 kcal/mol, ΔE 17.1 kcal/mol
  CO/C(N)=C(\Cl)NCNC=O   Ea = 77.1 kcal/mol, ΔE 3.9 kcal/mol
  CO[C@@]1(N)N2CN[C@]1(Cl)OC2   Ea = 80.5 kcal/mol, ΔE 14.7 kcal/mol
  C=NC(Cl)(OCN)C(=N)OC   Ea = 82.9 kcal/mol, ΔE 20.5 kcal/mol